Computed reactions, easiest found (gas phase, electronic energies; products in contact; from a machine-learned potential)

product, barrier, reaction energy (kJ/mol)

**[O-]CC(Br)C1CC1**
C1CC1C1CO1.[Br-]	13 ± 2	-98 ± 2  (loss of bromide)
O=CCC1CC1.[Br-]	79 ± 2	-204 ± 2  (loss of bromide)
OCC=C1CC1.[Br-]	81 ± 2	-94 ± 2  (loss of bromide)
OC[C-](Br)C1CC1	149 ± 2	62 ± 2  ([1,3] hydrogen shift)
[CH2-][C@@H]1COC[C@H]1Br	177 ± 2	92 ± 2  ([1,5] shift of a group)
C1=CCOCC1.[Br-]	186 ± 2	-209 ± 2  (loss of bromide)
[CH2-][C@@H]1COC[C@@H]1Br	190 ± 2	97 ± 2  ([1,5] shift of a group)
C1OC[C@H]2C[C@@H]12.[Br-]	270 ± 9	-178 ± 2  (loss of bromide)